Calculated reactions (electronic energies, gas phase; relative to separate molecules; closed-shell steps only; from a machine-learned potential)

**F[C@]12CC[C@@]1(P)SC2(Cl)Cl**
1. FC1(C(S)(Cl)Cl)CCC1=P; barrier 54.5 ± 2.1 kcal/mol
2. FC1(C(S)(Cl)Cl)CC=C1P; barrier 54.6 ± 2.1 kcal/mol
3. F[C@]1(Cl)[C@]2(Cl)CC[C@@]1(P)S2; barrier 67.8 ± 0.8 kcal/mol
4. F.PC12CC=C1C(Cl)(Cl)S2; barrier 75.3 ± 0.7 kcal/mol
5. CCC1(F)C(=P)SC1(Cl)Cl; barrier 83.0 ± 0.7 kcal/mol

**C=NC1=C(C)CCC1**
1. C=C1CCC/C1=N/C; barrier 36.5 ± 0.6 kcal/mol
2. CC12CCCC1=NC2; barrier 45.4 ± 0.6 kcal/mol
3. C1CC2=NCCC2C1; barrier 71.5 ± 0.6 kcal/mol
4. C/N=C1/CCC=C1C; barrier 80.9 ± 0.6 kcal/mol
5. C=CCC(C)=C=NC; barrier 97.1 ± 0.6 kcal/mol

**CC(C)(C)/[O+]=C(\Cl)Cc1ccco1**
1. CC(C)C/[O+]=C(\Cl)Cc1ccco1; barrier 26.2 ± 0.9 kcal/mol

**C=C(N)OC(C)=O**
1. C=C=N.CC(=O)O; barrier 36.0 ± 0.5 kcal/mol
2. CC(=O)CC(N)=O; barrier 38.4 ± 0.5 kcal/mol
3. C=C=O.CC(N)=O; barrier 38.6 ± 0.5 kcal/mol
4. CC1(O)CC(=N)O1; barrier 59.9 ± 0.5 kcal/mol

**CN(S)C(O)=S.FC1CCC1**
1. CCCC(F)OC(=S)N(C)S; barrier 60.1 ± 0.8 kcal/mol
2. CCC(F)CSC(=O)N(C)S; barrier 69.8 ± 0.8 kcal/mol

**C[C@H](N)[C@H](CS)CNC=O**
1. C[C@H](N)[C@H](CS)C/N=C/O; barrier 50.4 ± 0.7 kcal/mol
2. C=C(CS)C(C)N.N=CO; barrier 65.6 ± 0.7 kcal/mol
3. C[C@H](N)[C@H](CS)COC=N; barrier 74.8 ± 0.7 kcal/mol
4. C/C=C(\CS)CNC=O.N; barrier 74.9 ± 0.7 kcal/mol
5. C=C(CNC=O)C(C)N.S; barrier 76.5 ± 0.7 kcal/mol
6. C=S.CC(N)CCNC=O; barrier 81.7 ± 0.7 kcal/mol
7. C[C@H](N)[C@@H](CN)CS.[C-]#[O+]; barrier 86.6 ± 0.7 kcal/mol
8. C.N=CC(CS)CNC=O; barrier 88.5 ± 2.1 kcal/mol

**CCOC(NC)=C(O)O**
1. CCOC(=C=O)NC.O; barrier 51.6 ± 0.6 kcal/mol

**CS/C(O)=N/C(C)CO**
1. CSC(=O)NC(C)CO; barrier 44.3 ± 0.6 kcal/mol
2. CC(CO)N=C=O.CS; barrier 46.2 ± 0.6 kcal/mol
3. C.CSC(=O)/N=C/CO; barrier 55.7 ± 0.6 kcal/mol
4. C/C=N/C(=O)SC.CO; barrier 58.6 ± 0.7 kcal/mol
5. CSC(=O)N=C(C)C.O; barrier 63.1 ± 0.6 kcal/mol
6. C.CSC(=O)/N=C\CO; barrier 64.0 ± 0.6 kcal/mol

**C[C@H](CO)[C@@](C)(N)CF**
1. C=C(CF)C(C)CO.N; barrier 79.8 ± 0.6 kcal/mol
2. CC(=N)C(C)CO.CF; barrier 86.0 ± 2.1 kcal/mol
3. C.CC(CO)C(=N)CF; barrier 87.2 ± 2.1 kcal/mol
4. C=O.CCC(C)(N)CF; barrier 90.6 ± 0.6 kcal/mol
5. CC(=N)CF.CCCO; barrier 102.0 ± 0.6 kcal/mol

**CNN(CO)C(=O)S**
1. C=O.CN/N=C(/O)S; barrier 33.2 ± 0.6 kcal/mol
2. CNN(CO)C(O)=S; barrier 33.5 ± 0.6 kcal/mol
3. CNNCO.O=C=S; barrier 35.7 ± 0.6 kcal/mol
4. CN[NH+](CO)C(=O)[S-]; barrier 38.7 ± 0.6 kcal/mol
5. CNN1COC1=O.S; barrier 60.2 ± 0.6 kcal/mol
6. C=N.OC/N=C(/O)S; barrier 63.3 ± 0.6 kcal/mol
7. C=N.OC/N=C(\O)S; barrier 64.7 ± 0.6 kcal/mol
8. C[NH2+]N([CH-]O)C(=O)S; barrier 71.3 ± 0.6 kcal/mol

**CC#CCS[SiH2]ONC**
1. CC#CCSO[SiH2]NC; barrier 36.8 ± 0.8 kcal/mol
2. C=C=CC.CNO[SiH]=S; barrier 37.6 ± 0.7 kcal/mol
3. CC#CCS[SiH](O)NC; barrier 51.1 ± 0.6 kcal/mol
4. C=N.CC#CCS[SiH2]O; barrier 58.0 ± 0.6 kcal/mol
5. CC#CCS[SiH3].CN=O; barrier 78.5 ± 0.6 kcal/mol

**CC1(O)COCC1=O**
1. C[C@]12COC[C@@]1(O)O2; barrier 56.2 ± 0.3 kcal/mol
2. C[C@]1(O)CO[C@H]2O[C@H]21; barrier 56.5 ± 0.3 kcal/mol
3. C=C1COCC1=O.O; barrier 72.3 ± 0.3 kcal/mol
4. CC1=COCC1=O.O; barrier 73.3 ± 0.3 kcal/mol
5. CC1(O)COC=C1O; barrier 75.1 ± 0.3 kcal/mol
6. COCC(=O)C(C)=O; barrier 93.6 ± 0.3 kcal/mol